Computed reactions and their energies (electronic energies, gas phase; reactants and products apart; closed-shell steps only; from a machine-learned potential, ±0.7 kcal/mol)

reactant: CN=C=CC(=O)B1C=CNO1
product: CN=C=CC(=O)C(B=O)C=N
reaction energy: -35 kcal/mol

reactant: CN=C=CC(=O)B1C=CNO1
product: O/C(=C\C1=NC1)B1C=CNO1
reaction energy: 10 kcal/mol

reactant: CN=C=CC(=O)B1C=CNO1
product: CO/C(=C\C#N)B1C=CNO1
reaction energy: -13 kcal/mol

reactant: CN=C=CC(=O)B1C=CNO1
product: CN=C=CC(=[OH+])[b-]1ccno1
reaction energy: 15 kcal/mol

reactant: CN=C=CC(=O)B1C=CNO1
product: C[N+]#CCC(=O)[b-]1ccno1
reaction energy: 24 kcal/mol

reactant: N=C1OC1=N.OC(Cl)=C=S
product: N=C1OC1(N)C(=S)C(=O)Cl
reaction energy: -54 kcal/mol

reactant: CO[C@H]1CC/C(=C\O)[C@H]1C
product: CO[C@H]1CC[C@@H](C=O)[C@H]1C
reaction energy: -7 kcal/mol

reactant: CCC(Cl)(SC)C(C)C
product: C/C=C(\SC)C(C)C.Cl
reaction energy: 17 kcal/mol

reactant: CCC(Cl)(SC)C(C)C
product: C=S.CCC(Cl)C(C)C
reaction energy: 25 kcal/mol

reactant: CCC(Cl)(SC)C(C)C
product: C=C.C[SH+][C-](Cl)C(C)C
reaction energy: 87 kcal/mol

reactant: CCC(Cl)(SC)C(C)C
product: CCC(Cl)C(C)(C)SC
reaction energy: 0 kcal/mol